Computed reactions, easiest found (electronic energies, gas phase; reactants and products apart; closed-shell steps only)

reaction, barrier, reaction energy (kcal/mol)
C=C1N=CC=CC1(C)F >> C=C=N/C=C\C=C(/C)F  47.9 ± 0.6  +25.5 ± 0.6
C=C1N=CC=CC1(C)F >> C=c1cccnc1=C.F  52.3 ± 0.7  +8.9 ± 0.6
C=C1N=CC=CC1(C)F >> CC1=NC=C[C@H]2C[C@@]12F  59.1 ± 0.7  +5.9 ± 0.6
C=C1N=CC=CC1(C)F >> C=C1NC=C[C@H]2C[C@@]12F  71.9 ± 0.7  +10.9 ± 0.6
CONC(S)[SiH2]C >> CO[SiH2]C.N=CS  32.1 ± 0.5  -47.1 ± 0.5
CONC(S)[SiH2]C >> CO[NH2+]C([S-])[SiH2]C  33.5 ± 0.5  +22.6 ± 0.5
CONC(S)[SiH2]C >> CO/N=C/[SiH2]C.S  42.0 ± 0.5  +6.7 ± 0.5
CONC(S)[SiH2]C >> CO.C[SiH2]C(=N)S  53.3 ± 0.5  -23.9 ± 0.5
CONC(S)[SiH2]C >> COC(NS)[SiH2]C  58.2 ± 0.6  -21.2 ± 0.5
C[C@]12OC(N)=C=CP1[C@@H]2N >> CC(=O)C(N)/P=C\C#CN  13.9 ± 0.7  -15.1 ± 0.7
C[C@]12OC(N)=C=CP1[C@@H]2N >> C[C@]12OC(=N)C=CP1[C@@H]2N  25.9 ± 0.7  -38.9 ± 0.7
C[C@]12OC(N)=C=CP1[C@@H]2N >> CC1=C(N)P=CC=C(N)O1  45.8 ± 0.7  -38.5 ± 0.7
C#CC/C=C/S.C/N=C(\C)ON >> C=NC(C)(/C=C/C/C=C/S)ON  38.4 ± 0.8  -24.2 ± 0.8
C#CC/C=C/S.C/N=C(\C)ON >> C#CC[C@H](C=S)N(C)[C@H](C)ON  40.2 ± 0.8  -2.9 ± 0.8
C#CC/C=C/S.C/N=C(\C)ON >> C#CC/C=C/S/C(C)=N/C.NO  45.2 ± 0.8  +1.8 ± 0.8
C#CC/C=C/S.C/N=C(\C)ON >> C=C(C/C=C/S)N(C)C(=C)ON  45.6 ± 0.8  -21.6 ± 0.8
C#CC/C=C/S.C/N=C(\C)ON >> C#CCC[C@H](S)[C@@](C)(N=C)ON  49.0 ± 0.8  -14.4 ± 0.8
CC(N)CS.N=CC1(O)CO1 >> CC(N)CS.N=CC(=O)CO  10.0 ± 0.8  -16.8 ± 0.8
C=C(C)C#CC(=C)CN >> C=C=C=CC(=C)C.C=N  56.6 ± 0.6  +31.6 ± 0.7
C=C(C)C#CC(=C)CN >> CC1=C=C=C(CN)CC1  85.8 ± 2.1  +34.0 ± 0.6
C=C(C)C#CC(=C)CN >> CC(=C=C1C=C1C)CN  88.5 ± 0.7  +38.5 ± 0.6
C=C(C)C#CC(=C)CN >> CC12CC(CN)=C=C1C2  98.1 ± 0.6  +59.9 ± 0.6
C=C1NNCCC1(O)O >> C=C1NNCCC1=O.O  43.9 ± 0.6  +7.2 ± 0.6
C=C1NNCCC1(O)O >> CC(=N)C(O)(O)CC=N  48.3 ± 0.6  -23.3 ± 0.6
C=C1NNCCC1(O)O >> CC1=NNCCC1(O)O  57.7 ± 0.6  -14.1 ± 0.6
C=C1NNCCC1(O)O >> C=CC(O)(O)C(=C)NN  76.7 ± 0.6  +16.7 ± 0.6
C=C1NNCCC1(O)O >> CC12NN1CCC2(O)O  80.2 ± 0.7  +2.9 ± 0.6
CCCONCOC >> C=NOCCC.CO  56.7 ± 0.6  +7.5 ± 0.6
CCCONCOC >> CCCO.COC=N  62.7 ± 0.6  -31.4 ± 0.6
C[C@](N)(C#N)[Si@@H](O)CO >> C[C@]1(N)C(=N)OC[Si@@H]1O  62.4 ± 0.6  +0.1 ± 0.6
C[C@](N)(C#N)[Si@@H](O)CO >> CC(N)(C#N)[Si-](O)C[OH2+]  64.0 ± 0.6  +52.6 ± 0.6
C[C@](N)(C#N)[Si@@H](O)CO >> C=C(C#N)[SiH](O)CO.N  72.0 ± 0.6  +13.1 ± 0.6
C1C[C@H]2[SiH2]C[C@H]2O1 >> C=CC1CCO[SiH2]1  45.3 ± 0.5  -28.6 ± 0.5
C1C[C@H]2[SiH2]C[C@H]2O1 >> C1=COCC1.C=[SiH2]  61.1 ± 0.5  +47.0 ± 0.5
C1C[C@H]2[SiH2]C[C@H]2O1 >> C1=C[SiH2]CCOC1  65.2 ± 2.1  -1.1 ± 0.5
C1C[C@H]2[SiH2]C[C@H]2O1 >> [SiH3]CC1=CCCO1  78.3 ± 0.5  -0.6 ± 0.5
C1C[C@H]2[SiH2]C[C@H]2O1 >> C1C[C@H]2[SiH2][C@H]2CO1  106.7 ± 0.6  +18.2 ± 0.5
C[BH2-][SH+]CCC(C)=O >> CBSCCC(C)=O.[H][H]  21.2 ± 0.6  -5.5 ± 0.6
C[BH2-][SH+]CCC(C)=O >> CBOC(C)CCS  43.8 ± 0.6  -38.3 ± 0.6
C[BH2-][SH+]CCC(C)=O >> C[BH2-][SH+]C/C=C(\C)O  67.5 ± 0.6  +10.0 ± 0.6
C[BH2-][SH+]CCC(C)=O >> C=C(O)CC[SH+][BH2-]C  70.6 ± 0.6  +11.5 ± 0.6
CC1=CCC(O)=CC1C >> CC1=CCC(=O)CC1C  60.5 ± 0.4  -8.6 ± 0.4
CC1=CCC(O)=CC1C >> CC1=C(C)[C@H]2C[C@@]2(O)C1  71.1 ± 0.4  +14.4 ± 0.4
CC1=CCC(O)=CC1C >> C=C1[C@H](C)C[C@]2(O)C[C@H]12  85.0 ± 0.4  +19.3 ± 0.4
CC1=CCC(O)=CC1C >> C[C@H]1[C@H]2C(=O)CC[C@@]12C  86.4 ± 0.5  +1.1 ± 0.4
CC1=CCC(O)=CC1C >> C/C=C(/C)C(C)C=C=O  92.6 ± 0.4  +18.8 ± 0.4